Calculated reactions, lowest barriers found (gas phase, no zero-point energy; products apart; ±0.03 eV)

Reactions of N=C1C[C@H](O)C[C@@]1(Br)CCl

| product | barrier (eV) | reaction energy (eV) |
|---|---|---|
| C=C(N)C(Br)(CCl)CC=O | 2.30 | 0.55 |
| Br.N=C1CC(O)C=C1CCl | 2.32 | 0.64 |
| N=C1C=CCC1(Br)CCl.O | 2.56 | 0.36 |
| CC(=N)C(Br)(CCl)CC=O | 3.87 | 0.31 |
| CC(Br)(CCl)C(=N)CC=O | 3.97 | 0.39 |
| N#CC[C@H](O)C[C@@H](Br)CCl | 4.03 | -0.04 |
| C[C@H](O)C[C@](Br)(C#N)CCl | 4.40 | 0.25 |